Computed reactions, easiest found (gas phase, electronic energies; reactants and products apart; machine-learned potential)

# ClN1C=C2CNC21

| product | barrier (kJ/mol) | reaction energy (kJ/mol) | kind |
|---|---|---|---|
| Cl/N=C/C1=CNC1 | 16 ± 2 | -179 ± 2 | ring opening |

# CC(O)/C=C/O.CN(C)/N=C\N

| product | barrier (kJ/mol) | reaction energy (kJ/mol) | kind |
|---|---|---|---|
| C[C@@H](O)[C@H](C=O)[C@H](N)NN(C)C | 66 ± 4 | -72 ± 4 | addition |

# O=N[C@@H]1C2=C=CC[C@@H]1NCO2

| product | barrier (kJ/mol) | reaction energy (kJ/mol) | kind |
|---|---|---|---|
| [O-]/[NH+]=C1\C2=C=CCC1NCO2 | 228 ± 3 | -14 ± 3 | [1,2] hydrogen shift |
| O=NC1=C2C=CCC1NCO2 | 311 ± 9 | -56 ± 9 | [1,3] hydrogen shift |

# CO[C@@]1(SC#N)CC[C@@H]1N

| product | barrier (kJ/mol) | reaction energy (kJ/mol) | kind |
|---|---|---|---|
| COC1=CCC1N.N=C=S | 151 ± 3 | 85 ± 3 |  |
| CO[C@]12C[C@H](N[C]S1)[C@@H]2N | 377 ± 3 | 105 ± 3 |  |